Calculated reaction energies (gas phase, no zero-point energy; reactants and products apart)

C=CC1COC1=O

| product | reaction energy (kcal/mol) |
|---|---|
| C=CC=C.O=C=O | -17.4 ± 0.3 |
| C=CC=C=O.C=O | 32.3 ± 0.3 |
| O=C1C=CCCO1 | -18.3 ± 0.3 |
| C=CCC=O.[C-]#[O+] | 6.4 ± 0.3 |
| C=CC(=C=O)CO | 13.0 ± 0.3 |
| C=CC1=C(O)OC1 | 27.4 ± 0.3 |

---

CC1(Cl)OCOC1=S

| product | reaction energy (kcal/mol) |
|---|---|
| C=C1OCOC1=S.Cl | 18.8 ± 0.6 |
| C=O.CC1(Cl)SC1=O | 32.8 ± 0.6 |
| S=C1OCOC1CCl | 5.2 ± 0.6 |
| CC(Cl)(C=S)OC=O | 4.8 ± 0.6 |

---

CC1=C=C[C@H](O)[C@@H](C)O1

| product | reaction energy (kcal/mol) |
|---|---|
| CC#C/C=C\O.CC=O | -6.0 ± 0.4 |
| CC#C/C=C/O.CC=O | -2.2 ± 0.4 |
| C=CC(O)C=C=C(C)O | -10.0 ± 0.4 |
| C=C=C(C)OC(C)C=O | -13.0 ± 0.4 |

---

NC1=CCOC1.O=C(F)N1OO1

| product | reaction energy (kcal/mol) |
|---|---|
| N=C1COC[C@H]1[C@](O)(F)N1OO1 | -20.6 ± 0.9 |
| N=C1COC[C@H]1[C@@](O)(F)N1OO1 | -22.5 ± 0.9 |
| OC(F)(NC1=CCOC1)N1OO1 | -15.0 ± 0.8 |
| NC1=COC[C@H]1O[C@@H](F)N1OO1 | -6.3 ± 0.8 |
| N[C@]1([C@@](O)(F)N2OO2)C=COC1 | -20.0 ± 0.8 |
| N=C1COC[C@H]1O[C@@H](F)N1OO1 | -6.3 ± 0.9 |
| N=C1COC[C@H]1O[C@H](F)N1OO1 | -5.5 ± 0.9 |

---

C=C1[C@H](C#N)CCC[C@@]1(O)F

| product | reaction energy (kcal/mol) |
|---|---|
| C=C1C(=O)CCCC1C#N.F | 11.0 ± 0.8 |
| C=C1[C@H]2CCC[C@]1(F)OC2=N | 4.6 ± 0.8 |
| C[C@]12O[C@@]1(F)CCC[C@H]2C#N | 11.6 ± 0.8 |
| C=C1C(F)=CCCC1C#N.O | 19.4 ± 0.8 |
| C=C1[C@](O)(F)CCC[C@]12C=N2 | 41.7 ± 0.8 |
| C=CCC(O)(F)C(=C)C=C=N | 44.6 ± 0.8 |
| C#CC(O)(F)CCCC=C=N | 66.3 ± 0.8 |
| C=C(C(=O)F)C(C#N)CCC | 5.4 ± 0.8 |

---

C1=CCN=CC1.C[Si]1(O)CC1

| product | reaction energy (kcal/mol) |
|---|---|
| C[Si]1(OC2CC=NCC2)CC1 | -14.0 ± 0.8 |
| C[Si]1(OC2CCC=NC2)CC1 | -13.7 ± 0.8 |